Calculated reactions (gas phase, electronic energies; relative to separate molecules; closed-shell steps only; from a machine-learned potential, ±0.8 kcal/mol)

C/C=C(/C)SC.CC1NCOS1
* C=C(CC)SC.CC1NCOS1, activation energy 63.0 kcal/mol  (hydrogen shift, carried by another molecule)

* * *

O=C1OC2=CNCN12
* O=C=CNCN=C=O, activation energy 18.9 kcal/mol
* C1=CNCN=1.O=C=O, activation energy 56.6 kcal/mol  (retro-[2+2] cycloaddition)
* C=N/C=C1\NC(=O)O1, activation energy 77.0 kcal/mol

* * *

CC/C(=C(/O)Cl)C1(O)CN[SiH2]1
* CC/C(C(=O)Cl)=C1/CN[SiH2]1.O, activation energy 25.2 kcal/mol  (loss of water)
* CC/C(C(=O)Cl)=C(/O)[SiH2]NC, activation energy 46.3 kcal/mol
* CCC(=C=O)C1(O)CN[SiH2]1.Cl, activation energy 48.2 kcal/mol  (loss of hydrogen chloride)
* CCC1=C(O)CN[SiH2]C1(O)Cl, activation energy 48.8 kcal/mol  ([1,3] shift of a group)
* CC/C=C(/O)Cl.O=C1CN[SiH2]1, activation energy 82.1 kcal/mol

* * *

CO[SiH2]C1=CCC=CC1(C)C
* CO[SiH2][C@@]12C=CC[C@@H]1C2(C)C, activation energy 63.8 kcal/mol
* C.CC1(C)C=CCC=C1[SiH]=O, activation energy 89.3 kcal/mol  (loss of methane)

* * *

CBCN(O)C(C)(CC)NN
* CB/C=N/C(C)(CC)NN.O, activation energy 52.3 kcal/mol  (loss of water)
* CBCN(O)/C(C)=N\N.CC, activation energy 90.3 kcal/mol  (loss of ethane)

* * *

CCC(N)N(CC)C(C)=N
* CC/N=C(\C)N.CCC=N, activation energy 33.9 kcal/mol
* C=C.CCC(N)NC(C)=N, activation energy 88.2 kcal/mol  (loss of ethylene)